Calculated reaction path (electronic energies, gas phase; machine-learned potential, ±0.7 kcal/mol)

O=C=Cc1ccco1.O=N[O-] → O=NO.[O-]C#Cc1ccco1 (hydrogen transfer between molecules)

Start (Å)
C 0.5 -0.3 -1.1
C 0.1 -0.8 -2.2
O -0.2 -1.3 -3.2
C -0.4 -0.3 0.1
C -1.8 -0.6 0.2
C -2.0 -0.5 1.6
C -0.9 -0.2 2.2
O 0.1 -0.1 1.3
H 1.5 0.2 -1.0
H -2.5 -0.8 -0.6
H -3.0 -0.6 2.1
H -0.6 0.0 3.2
O 3.2 0.7 -1.2
N 3.5 1.9 -1.2
O 2.5 2.7 -1.0

Saddle point (Å), 5 kcal/mol above the start
C 0.5 -0.4 -1.1
C 0.2 -0.8 -2.3
O 0.0 -1.1 -3.5
C -0.4 -0.4 0.0
C -1.7 -0.6 0.2
C -2.0 -0.4 1.6
C -0.8 -0.1 2.2
O 0.2 -0.0 1.2
H 1.7 0.2 -1.1
H -2.5 -0.8 -0.5
H -2.9 -0.5 2.2
H -0.4 0.2 3.2
O 2.9 0.5 -1.0
N 3.1 1.8 -0.8
O 2.1 2.5 -0.8

Product (Å), 4 kcal/mol from the start
C 0.4 -0.4 -1.2
C 0.2 -0.8 -2.4
O 0.1 -1.1 -3.5
C -0.5 -0.4 -0.0
C -1.8 -0.6 0.2
C -2.0 -0.4 1.6
C -0.8 -0.1 2.2
O 0.1 -0.0 1.2
H 2.0 0.3 -1.0
H -2.5 -0.9 -0.5
H -2.9 -0.5 2.2
H -0.5 0.2 3.1
O 3.0 0.5 -1.0
N 3.2 1.8 -0.8
O 2.2 2.5 -0.8

Changing bonds at start, saddle and product (Å; atoms numbered as listed): C1–H9 1.12, 1.41, 1.74; H9–O13 1.85, 1.21, 1.04


C=CC(S)/C(O)=C/C → C=C[C@@H]1S[C@@]1(O)CC

Start (Å)
C 0.8 2.2 2.0
C -0.0 1.4 1.4
C 0.2 -0.1 1.1
S 1.9 -0.5 1.6
C 0.0 -0.3 -0.4
O 0.9 0.3 -1.3
C -1.0 -1.1 -0.9
C -1.3 -1.3 -2.3
H 1.8 2.0 2.3
H 0.5 3.3 2.2
H -1.0 1.7 1.1
H -0.5 -0.7 1.6
H 1.8 -1.8 1.1
H 1.7 0.5 -0.8
H -1.7 -1.5 -0.1
H -0.5 -0.9 -2.9
H -2.2 -0.8 -2.6
H -1.3 -2.4 -2.5

Saddle point (Å), 42 kcal/mol above the start
C 1.1 2.3 1.6
C -0.1 1.7 1.5
C -0.2 0.2 1.2
S 1.3 -0.9 1.6
C -0.4 -0.1 -0.3
O 0.0 0.8 -1.1
C -0.6 -1.4 -0.7
C -0.4 -1.8 -2.1
H 2.0 1.8 1.5
H 1.1 3.4 1.7
H -1.0 2.2 1.6
H -1.1 -0.2 1.7
H 0.5 -1.6 0.1
H 0.4 1.6 -0.6
H -1.2 -2.0 -0.0
H 0.4 -1.3 -2.6
H -1.4 -1.6 -2.7
H -0.3 -2.9 -2.2

Product (Å), -4 kcal/mol from the start
C 0.7 2.6 1.4
C -0.2 1.7 1.0
C -0.2 0.2 1.1
S 1.3 -0.6 1.7
C 0.6 -0.5 0.0
O 1.2 0.2 -0.9
C -0.0 -1.8 -0.5
C -1.0 -1.5 -1.6
H 1.6 2.2 1.8
H 0.6 3.6 1.2
H -1.2 2.1 0.6
H -1.1 -0.2 1.4
H 0.8 -2.4 -0.9
H 1.4 1.1 -0.6
H -0.5 -2.3 0.3
H -0.6 -1.0 -2.4
H -1.9 -0.9 -1.2
H -1.5 -2.4 -2.0

Bond lengths, start to saddle to product (Å; atoms in order): S4–H13 1.34, 1.84, 3.23; S4–C5 2.75, 2.59, 1.84; C7–H13 3.53, 1.32, 1.09